[2,3] sigmatropic shift, calculated barrier (electronic energies, gas phase; ±0.6 kcal/mol)

barrier in kcal/mol
NC(=O)N=C=C=O → N#CC(=O)O[C]N: 32
O=C=CC[N+](=O)[O-] → C=CC(=O)ON=O: 32
CCC(=C=O)C[N+](=O)[O-] → C=C(CC)C(=O)ON=O: 31
CS(=O)(=O)CC(N)=C=O → C=C(N)C(=O)OS(C)=O: 35
CS(=O)CC(O)=C=O → C=C(O)C(=O)OSC: 19
C#CC(=C=O)CS(C)=O → C#CC(=C)C(=O)OSC: 19
CS(=O)CC(S)=C=O → C=C(S)C(=O)OSC: 19
CS(=O)CC=C=O → C=CC(=O)OSC: 20
CP(C)C(=C=O)C[N+](=O)[O-] → C=C(C(=O)ON=O)P(C)C: 32
CSC(=C=O)C[N+](=O)[O-] → C=C(SC)C(=O)ON=O: 32